Substituent effects on [R]C1=CCC1 with silane (addition), calculated (gas phase, no zero-point energy; relative to separate molecules; lowest routes found; from a machine-learned potential, ±0.6 kcal/mol)

R = cyanomethyl: N#CCC1=CCC1.[SiH4] → N#CC[C@@H]1CC[C@H]1[SiH3]

| R | barrier (kcal/mol) | reaction energy (kcal/mol) |
|---|---|---|
| ethyl | 47.1 | -31.6 |
| 2-oxopropyl | 47.1 | -32.8 |
| methyl | 47.5 | -31.1 |
| trimethylsilyl | 47.6 | -30.4 |
| cyclobutyl | 47.8 | -31.4 |
| allyl | 47.8 | -31.8 |
| phenyl | 48.5 | -28.5 |
| cyanomethyl | 48.9 | -32.9 |
| hydroxy | 55.0 | -28.8 |